Calculated reactions (gas phase, no zero-point energy; relative to separate molecules; ±0.6 kcal/mol)

Reactant: CCOC1=NC1.C[C@@H]1C(=N)[C@H]1S
Product: CCO[C@]1(N[C@H]2[C@@H](C)[C@@H]2S)C=N1
Barrier: 27.9 kcal/mol

Reactant: CCOC1=NC1.C[C@@H]1C(=N)[C@H]1S
Product: CCO[C@]1(S[C@@H]2C(=N)[C@H]2C)CN1
Barrier: 28.0 kcal/mol

---

Reactant: CC(=O)CNCC=O
Product: CC1(O)CNC=CO1
Barrier: 37.5 kcal/mol

Reactant: CC(=O)CNCC=O
Product: CC1=CNCC(O)O1
Barrier: 38.3 kcal/mol

Reactant: CC(=O)CNCC=O
Product: C=C(C)O.N=CC=O
Barrier: 58.9 kcal/mol

Reactant: CC(=O)CNCC=O
Product: CC1(O)CN1CC=O
Barrier: 63.8 kcal/mol

Reactant: CC(=O)CNCC=O
Product: C/C(O)=C\NCC=O
Barrier: 69.0 kcal/mol

Reactant: CC(=O)CNCC=O
Product: CC(=O)CN/C=C/O
Barrier: 71.1 kcal/mol

Reactant: CC(=O)CNCC=O
Product: C=C(O)CNCC=O
Barrier: 72.6 kcal/mol

Reactant: CC(=O)CNCC=O
Product: C=NCC(C)=O.[C-]#[O+].[H][H]
Barrier: 73.9 kcal/mol

Reactant: CC(=O)CNCC=O
Product: C=NCC(C)=O.C=O
Barrier: 83.5 kcal/mol

---

Reactant: CC(C=O)(CP)OC=N
Product: C=C(C=O)CP.NC=O
Barrier: 44.9 kcal/mol

Reactant: CC(C=O)(CP)OC=N
Product: C/C(=C/O)CP.N=C=O
Barrier: 62.9 kcal/mol

Reactant: CC(C=O)(CP)OC=N
Product: C/C(C=O)=C\P.N=CO
Barrier: 63.9 kcal/mol

Reactant: CC(C=O)(CP)OC=N
Product: CC1(C=O)CPNCO1
Barrier: 66.6 kcal/mol

Reactant: CC(C=O)(CP)OC=N
Product: CC(=C=O)CP.NC=O
Barrier: 67.0 kcal/mol

Reactant: CC(C=O)(CP)OC=N
Product: CC1(OC=N)COPC1
Barrier: 69.0 kcal/mol

Reactant: CC(C=O)(CP)OC=N
Product: C[C@@]1(OC=N)CP[C@H]1O
Barrier: 72.2 kcal/mol